Computed reactions, easiest found (gas phase, electronic energies; reactants and products apart; closed-shell steps only; machine-learned potential)

**COc1c(C)nsc1O**

| product | reaction energy (kJ/mol) | barrier (kJ/mol) | kind |
|---|---|---|---|
| CC1=NSC(=O)C1(C)O | -59 ± 3 | 299 ± 3 |  |
| COc1c(C)n[sH+]c1[O-] | +141 ± 3 | 306 ± 3 | [1,3] hydrogen shift |
| C=C1NSC(O)=C1OC | +115 ± 3 | 316 ± 3 | [1,3] hydrogen shift |
| C=O.CC1=C=C(O)SN1 | +235 ± 3 | 476 ± 3 | loss of formaldehyde |

**BC(CC)C(=C)SC**

| product | reaction energy (kJ/mol) | barrier (kJ/mol) | kind |
|---|---|---|---|
| CCC1[BH-]2[S+](C)C21C | +2 ± 2 | 92 ± 2 |  |
| [BH2-]=C(CC)C(=C)[SH+]C | +168 ± 2 | 217 ± 2 | [1,3] hydrogen shift |
| C.C=C1SBC1CC | -68 ± 2 | 268 ± 2 | loss of methane |
| B[C@H]1CCC[C@H]1SC | -54 ± 2 | 374 ± 3 |  |

**C=C(CC[SiH2]C)OCF**

| product | reaction energy (kJ/mol) | barrier (kJ/mol) | kind |
|---|---|---|---|
| C=C(CC[SiH](C)F)OC | -216 ± 3 | 255 ± 3 |  |
| C=CCC[SiH](C)OCF | -155 ± 3 | 261 ± 3 |  |
| C[Si@H]1CC[C@H](OCF)C1 | -98 ± 3 | 269 ± 3 |  |
| C[Si@H]1CC[C@@H](OCF)C1 | -100 ± 3 | 279 ± 3 |  |
| C=C1CCCO1.C[SiH2]F | -156 ± 3 | 294 ± 3 |  |
| C=C1CC[SiH](C)O1.CF | -119 ± 3 | 321 ± 3 | loss of fluoromethane |
| C[SiH2]CCC(=O)CCF | -72 ± 3 | 328 ± 3 | [1,3] shift of a group |
| C=C=CC[SiH2]C.OCF | +128 ± 3 | 344 ± 3 |  |
| C=CCC[SiH2]C.O=CF | -1 ± 3 | 398 ± 3 |  |

**CC12NCN1O2.CPCC1=CC1**

| product | reaction energy (kJ/mol) | barrier (kJ/mol) | kind |
|---|---|---|---|
| CC(=O)NCN=[PH](C)CC1=CC1 | -368 ± 4 | 157 ± 9 |  |

**CC(F)([SiH3])N=C=C=O**

| product | reaction energy (kJ/mol) | barrier (kJ/mol) | kind |
|---|---|---|---|
| CC#[N+]C#C[O-].F[SiH3] | -92 ± 2 | 111 ± 2 |  |
| C/C(F)=N\C([SiH3])=C=O | -152 ± 2 | 118 ± 2 | [1,3] shift of a group |
| CC1(F)N=C(C=O)[SiH2]1 | -124 ± 2 | 192 ± 2 |  |

**CC(=O)C(O)N(C)CF**

| product | reaction energy (kJ/mol) | barrier (kJ/mol) | kind |
|---|---|---|---|
| CC(=O)C=O.CNCF | +70 ± 3 | 181 ± 3 |  |
| CN(CF)[C@H]1O[C@@]1(C)O | +65 ± 3 | 225 ± 3 |  |
| C.CN(C=O)CF.[C-]#[O+] | +8 ± 3 | 277 ± 3 |  |
| C/C(O)=C(\O)N(C)CF | +33 ± 3 | 333 ± 3 | [1,3] hydrogen shift |
| C[C@]1(O)CN(CF)[C@@H]1O | +39 ± 3 | 381 ± 3 |  |
| C=NC(O)C(C)=O.CF | +84 ± 3 | 387 ± 3 | loss of fluoromethane |

**C/C=N/C=O.C=CO[SiH2]C**

| product | reaction energy (kJ/mol) | barrier (kJ/mol) | kind |
|---|---|---|---|
| C[SiH2]O[C@H]1C[C@H](C)N=CO1 | -145 ± 3 | 57 ± 3 | [4+2] cycloaddition |
| C=CO[SiH](C)O/C=N\CC | -197 ± 3 | 68 ± 3 | addition |
| C[SiH2]O[C@H]1COC=N[C@H]1C | -109 ± 3 | 114 ± 3 | [4+2] cycloaddition |
| C[SiH2]OCCC(C)N=C=O | -166 ± 3 | 118 ± 3 | addition |
| C=C(O[SiH2]C)C(C)/N=C\O | -75 ± 3 | 144 ± 3 | addition |
| C=CO[Si@H](C)[C@@H](C)/N=C\O | -85 ± 3 | 152 ± 3 | addition |

**CC(C)(CCN)C(=N)N**

| product | reaction energy (kJ/mol) | barrier (kJ/mol) | kind |
|---|---|---|---|
| CC(C)(C#N)CCN.N | +31 ± 3 | 240 ± 3 | loss of ammonia |
| CC1(C)CCNC1=N.N | -4 ± 3 | 246 ± 3 | loss of ammonia |
| C=CN.CC(C)=C(N)N | +117 ± 3 | 271 ± 3 |  |
| C=CC(C)(C)C(=N)N.N | +59 ± 3 | 277 ± 3 | loss of ammonia |
| CC(C)CCN.N=C=N | +94 ± 3 | 414 ± 3 |  |
| CC(C)CCN.N#CN | +80 ± 3 | 440 ± 3 |  |
| C=N.CC(C)(C)C(=N)N | +87 ± 3 | 444 ± 3 |  |